Calculated reactions, lowest barriers found (gas phase, no zero-point energy; products apart; closed-shell steps only)

reaction, barrier, reaction energy (kJ/mol)
CN(C)CON >> CN(C)C[NH2+][O-]  228 ± 9  +76 ± 2
N[C@@]12O[C@@H]1C(=O)C2=O >> NC1=COC(=O)C1=O  93 ± 9  -188 ± 2
N[C@@]12O[C@@H]1C(=O)C2=O >> NC(=O)C=C=O.[C-]#[O+]  157 ± 9  -208 ± 3
N[C@@]12O[C@@H]1C(=O)C2=O >> N=C1C(=O)C(=O)C1O  261 ± 2  -37 ± 2
N[C@@]12O[C@@H]1C(=O)C2=O >> N=C1OC=C(O)C1=O  291 ± 3  -148 ± 2
N=C(O)C([SiH3])CC=O >> NC(=O)C([SiH3])CC=O  145 ± 2  -51 ± 2
N=C(O)C([SiH3])CC=O >> N[C@@]1(O)OC=C[C@H]1[SiH3]  165 ± 2  +26 ± 2
N=C(O)C([SiH3])CC=O >> OC1=N[C@@H](O)C[C@@H]1[SiH3]  193 ± 2  -26 ± 2
N=C(O)C([SiH3])CC=O >> O=C1N[C@@H](O)C[C@@H]1[SiH3]  194 ± 2  -78 ± 2
N=C(O)C([SiH3])CC=O >> N=C(O)C1CCO[SiH2]1  201 ± 2  -143 ± 2
N=C(O)C([SiH3])CC=O >> N=C1O[C@@H](O)C[C@@H]1[SiH3]  204 ± 2  -21 ± 2
N=C(O)C([SiH3])CC=O >> N=C1O[C@@H](O)C[C@H]1[SiH3]  209 ± 2  -13 ± 2
N=C(O)C([SiH3])CC=O >> N#CC([SiH3])CC=O.O  277 ± 2  +47 ± 2
N=C(O)C([SiH3])CC=O >> N=C(O)C([SiH3])/C=C/O  294 ± 2  +38 ± 2
N=C(O)C([SiH3])CC=O >> N=C=O.O=CCC[SiH3]  327 ± 2  +25 ± 2
N=C(O)C([SiH3])CC=O >> C=C=O.N/C(O)=C/[SiH3]  345 ± 3  +118 ± 2
COCC(C)N=C(C)C >> C=C(C)NC(C)COC  270 ± 3  +15 ± 3
COCC(C)N=C(C)C >> C=CCOC.CC(C)=N  283 ± 3  +93 ± 3
COCC(C)N=C(C)C >> C.C=C(C)/N=C/COC  332 ± 3  +96 ± 3